Calculated reactions (gas phase, electronic energies; closed-shell steps only; ±3 kJ/mol)

From CSCC(=O)Cc1ccc(N)cc1

| product | barrier (kJ/mol) | kind |
|---|---|---|
| C=C(O)Cc1ccc(N)cc1.C=S | 205 |  |
| CSCC(=O)CC1=CCC(=N)C=C1 | 342 | hydrogen shift |
| CSCC(=O)CC1=CCC(N)=C=C1 | 440 |  |

* * *

From CCC(=O)Cc1ccc(N)cc1

| product | barrier (kJ/mol) | kind |
|---|---|---|
| CCC(=O)CC1=CCC(=N)C=C1 | 339 | hydrogen shift |

* * *

From CC(=O)NCC(=O)CS(C)(=O)=O

| product | barrier (kJ/mol) | kind |
|---|---|---|
| CC(=O)N/C=C(\O)CS(C)(=O)=O | 156 |  |
| C=S1(=O)CC(O)(CNC(C)=O)O1 | 263 |  |
| C=S(=O)(O)CC(=O)CNC(C)=O | 278 | [1,3] hydrogen shift |
| C.CS(=O)(=O)CC(=O)CN=C=O | 385 | loss of methane |

* * *

From N#CCC(=O)CCN

| product | barrier (kJ/mol) | kind |
|---|---|---|
| N#CC/C(O)=C/CN | 204 |  |
| C=C(O)CC#N.C=N | 204 |  |
| N#CCC1(O)CCN1 | 217 |  |
| N#C/C=C(/O)CCN | 264 | [1,3] hydrogen shift |
| N#CC/C(O)=C\CN | 296 | [1,3] hydrogen shift |
| C=C=N.NCC=C=O | 322 |  |
| N=C=CC(=O)CCN | 357 |  |
| C=N.CC(=O)CC#N | 427 |  |